Calculated relative energies of isomers, kcal/mol (electronic energies, gas phase; best shapes found; from a machine-learned potential)

CO/N=C(/C=O)CN < CO/N=C1\CNC1O < CONC1(C=O)CN1
0.0, 17.0 ± 0.6, 22.8 ± 0.6

C=C(C(C)=S)C(C)Cl < CC1=C(C(C)Cl)CS1 < C=C=C(CS)C(C)Cl
0.0, 1.7 ± 0.6, 17.5 ± 0.6

C#CC(=S)C(CC)CCO < CCC1CCOC=C=C1S < OCCC1CCCC2=C1S2 < CCC1CCOCC2=C1S2 < C=C1C(=S)C1(CC)CCO < C[C@H]1CC2=C(S2)[C@@H]1CCO
0.0, 1.6 ± 0.7, 7.1 ± 0.7, 7.4 ± 0.7, 8.9 ± 0.7, 21.9 ± 0.7

C=C/C(O)=N/NC(=S)Cl < C=CC(=O)N(N)C(=S)Cl < N[N+]1=C(Cl)SCC=C1[O-] < C/C=C(/[O-])[N+](=N)C(=S)Cl
0.0, 5.2 ± 0.6, 19.6 ± 0.6, 50.4 ± 2.1